Calculated barriers (electronic energies, gas phase; machine-learned potential, ±0.6 kcal/mol)

{
 "reactant": "CCCC(=O)C#CBr",
 "reactions_kcal_mol": [
  {
   "product": "C=CC.O=C=C=CBr",
   "barrier": 49.3,
   "type": "loss of propene"
  },
  {
   "product": "CC/C=C(/O)C#CBr",
   "barrier": 69.1,
   "type": "[1,3] hydrogen shift"
  },
  {
   "product": "O=C=C1CCCC1Br",
   "barrier": 71.0
  }
 ]
}